Computed reactions and barriers (gas phase, electronic energies; relative to separate molecules; products apart, ions in contact; closed-shell steps only)

reactant: C=C1SC[O:1][C@@H:2]([OH:3])[C@@H]1C
product: C=C(SC[OH:1])C(C)[CH:2]=[O:3]
bonds: broken O1–C2, O3–H4; formed O1–H4
barrier: 46.1 ± 0.6 kcal/mol
reaction energy: 8.8 ± 0.6 kcal/mol

reactant: C=C1SCO[C@@H:1]([OH:2])[C@@H:3]1C
product: C=C(SCO[CH:1]=[O:2])[CH2:3]C
bonds: broken C1–C3, O2–H4; formed C3–H4
barrier: 84.4 ± 0.6 kcal/mol
reaction energy: -0.2 ± 0.6 kcal/mol

* * *

reactant: C/[N:1]=[C:2](/N)Cl.ClCC[PH2:3]
product: C[NH:1][C:2](N)(Cl)[PH:3]CCCl
bonds: broken P3–H4; formed N1–H4, C2–P3
barrier: 45.5 ± 0.6 kcal/mol
reaction energy: -8.6 ± 0.6 kcal/mol

reactant: C/N=[C:1](/N)[Cl:2].ClCC[PH2:3]
product: C/N=[CH:1]/N.ClCC[PH:3][Cl:2]
bonds: broken C1–Cl2, P3–H4; formed C1–H4, Cl2–P3
barrier: 52.1 ± 0.6 kcal/mol
reaction energy: -13.7 ± 0.6 kcal/mol

reactant: C/[N:1]=[C:2](/N)[Cl:3].P[CH2:4]CCl
product: C[NH:1][C:2](=[NH2+])[CH:4](P)CCl.[Cl-:3]
bonds: broken C2–Cl3, C4–H5; formed N1–H5, C2–C4
barrier: 66.9 ± 0.6 kcal/mol
reaction energy: -17.8 ± 0.6 kcal/mol

* * *

reactant: CBO[CH:1]1C[N:2]1[CH3:3]
product: CBO[CH2:1]C[N:2]=[CH2:3]
bonds: broken C1–N2, C3–H4; formed C1–H4
barrier: 60.4 ± 0.5 kcal/mol
reaction energy: -12.9 ± 0.5 kcal/mol

reactant: CBO[CH:1]1[CH2:2][N:3]1C
product: CBO[CH2:1]/[CH:2]=[N:3]/C
bonds: broken C1–N3, C2–H4; formed C1–H4
barrier: 64.3 ± 2.1 kcal/mol
reaction energy: -15.0 ± 0.5 kcal/mol